Loss of acetic acid, calculated (electronic energies, gas phase; products apart; closed-shell steps only; ±0.8 kcal/mol)

(barrier, reaction energy; kcal/mol)
CC(=O)OCNC(=O)COC(F)(F)F>>C=NC(=O)COC(F)(F)F.CC(=O)O  70.1  +30.0
CC(C)=C(F)C(C)(O)O>>CC(=O)O.CC(C)=CF  71.2  -4.7
CC(=O)OCNC(=O)CN=[N+]=[N-]>>C=NC(=O)CN=[N+]=[N-].CC(=O)O  35.7  +28.6
C=CCC(=O)NCOC(C)=O>>C=CCC(=O)N=C.CC(=O)O  37.3  +28.2
CC(=O)OCNC(=O)CC(N)=O>>C=NC(=O)CC(N)=O.CC(=O)O  39.1  +28.9
CC(=O)OC1NC(=O)NC1=O>>CC(=O)O.O=C1NC([O-])=C=[NH+]1  49.6  +57.8
CC(=O)CCC(=O)NCOC(C)=O>>C=NC(=O)CCC(C)=O.CC(=O)O  35.4  +25.3
CC(=O)OCNC(=O)CN>>C=NC(=O)CN.CC(=O)O  36.2  +28.6
CC(=O)OCNC(=O)COS(C)(=O)=O>>C=NC(=O)COS(C)(=O)=O.CC(=O)O  36.4  +26.8
O=C(O)CC(=O)NCCl>>CC(=O)O.O=C=NCCl  87.7  +19.8